Calculated reactions, lowest barriers found (gas phase, no zero-point energy; products apart; machine-learned potential, ±0.4 kcal/mol)

N=CCC(O)F

| product | barrier (kcal/mol) | reaction energy (kcal/mol) | kind |
|---|---|---|---|
| C=CN.O=CF | 40.9 | 10.7 |  |
| F.N=CCC=O | 47.3 | 12.1 | loss of hydrogen fluoride |
| F.N=C/C=C\O | 57.1 | 16.3 | loss of hydrogen fluoride |
| F.N=C/C=C/O | 57.6 | 14.3 | loss of hydrogen fluoride |
| N=C/C=C\F.O | 74.4 | 19.6 | loss of water |
| C#N.CC(O)F | 101.3 | 6.9 | loss of hydrogen cyanide |